[R]CS with cyanide (hydrogen transfer between molecules): computed barriers for 16 substituents R (gas phase, electronic energies; relative to the pair in contact; products in contact; lowest routes found; ±0.5 kcal/mol)

R = fluoromethyl: FCCS.[C-]#N → C#N.FCC[S-]

| R | barrier (kcal/mol) | reaction energy (kcal/mol) |
|---|---|---|
| dimethylamino | 1 | -5 |
| 4-chlorophenyl | 1 | -5 |
| aminomethyl | 1 | -5 |
| 2-thienyl | 1 | -6 |
| cyclobutyl | 1 | -4 |
| tert-butyl | 1 | -5 |
| methyl | 1 | -4 |
| H | 1 | -3 |
| cyanomethyl | 2 | -4 |
| chloromethyl | 2 | -4 |
| fluoromethyl | 2 | -3 |
| trimethylsilyl | 2 | -6 |
| 2-oxopropyl | 2 | -2 |
| carbamoyl | 5 | -3 |
| benzyl | 5 | 0 |
| acetamido | 6 | 0 |